Calculated barriers (gas phase, no zero-point energy; relative to separate molecules; closed-shell steps only; from a machine-learned potential)

Reactant: C=C(N)C[C@H]1C[C@@H]1F
Product: CC(=N)C[C@H]1C[C@@H]1F
Barrier: 64 ± 1 kcal/mol

Reactant: C=C(N)C[C@H]1C[C@@H]1F
Product: C=C(C)N.FC1C=C1
Barrier: 64 ± 1 kcal/mol

Reactant: C=C(N)C[C@H]1C[C@@H]1F
Product: C=C(N)/C=C\CCF
Barrier: 69 ± 1 kcal/mol

Reactant: C=C(N)C[C@H]1C[C@@H]1F
Product: C=C(N)CCC(=C)F
Barrier: 69 ± 2 kcal/mol

Reactant: C=C(N)C[C@H]1C[C@@H]1F
Product: C=C(N)CC/C=C/F
Barrier: 72 ± 2 kcal/mol

Reactant: C=C(N)C[C@H]1C[C@@H]1F
Product: C=C(C)N.FC1=CC1
Barrier: 77 ± 1 kcal/mol

Reactant: C=C(N)C[C@H]1C[C@@H]1F
Product: C=C(N)CC1=CC1.F
Barrier: 79 ± 1 kcal/mol

Reactant: C=C(N)C[C@H]1C[C@@H]1F
Product: C=C1CCC(F)CN1
Barrier: 80 ± 1 kcal/mol

Reactant: C=C(N)C[C@H]1C[C@@H]1F
Product: C=C(N)CC1C=C1.F
Barrier: 80 ± 1 kcal/mol


Reactant: [SiH3]c1ccc(-c2ccncc2)[nH]1
Product: [SiH3]C1C=CC(c2ccncc2)=N1
Barrier: 48 ± 1 kcal/mol

Reactant: [SiH3]c1ccc(-c2ccncc2)[nH]1
Product: [SiH3]C1=NC(c2ccncc2)C=C1
Barrier: 52 ± 1 kcal/mol


Reactant: OC(=S)C1CNCOC1
Product: O=C(S)C1CNCOC1
Barrier: 29 ± 1 kcal/mol

Reactant: OC(=S)C1CNCOC1
Product: C=C(CNCO)C(O)=S
Barrier: 65 ± 1 kcal/mol

Reactant: OC(=S)C1CNCOC1
Product: C=NCC(CO)C(O)=S
Barrier: 67 ± 1 kcal/mol

Reactant: OC(=S)C1CNCOC1
Product: O.S=C=C1CNCOC1
Barrier: 81 ± 1 kcal/mol

Reactant: OC(=S)C1CNCOC1
Product: CC(CNC=O)C(O)=S
Barrier: 94 ± 2 kcal/mol


Reactant: C/C=C(/Br)C(C)(C)C(C)F
Product: C=CF.CCC(Br)=C(C)C
Barrier: 63 ± 1 kcal/mol

Reactant: C/C=C(/Br)C(C)(C)C(C)F
Product: C.C=C/C(Br)=C(/C)C(C)F
Barrier: 84 ± 1 kcal/mol


Reactant: C=CC(=S)C=N.OC1CCOP1
Product: C/C=C(/C=N)S[C@H]1C[C@@H](O)PO1
Barrier: 46 ± 2 kcal/mol

Reactant: C=CC(=S)C=N.OC1CCOP1
Product: N=CC(=S)CCOC1CCOP1
Barrier: 47 ± 1 kcal/mol

Reactant: C=CC(=S)C=N.OC1CCOP1
Product: N=C/C(S)=C/C[C@H]1COP[C@H]1O
Barrier: 47 ± 1 kcal/mol

Reactant: C=CC(=S)C=N.OC1CCOP1
Product: C=CC(=S)[C@H]1N[PH]12OCC[C@H]2O
Barrier: 48 ± 2 kcal/mol

Reactant: C=CC(=S)C=N.OC1CCOP1
Product: C[C@H](O[C@@H]1CCOP1)C(=S)C=N
Barrier: 53 ± 1 kcal/mol


Reactant: COC1=C=NC=C1
Product: C=[O+][c-]1ccnc1
Barrier: 16 ± 2 kcal/mol

Reactant: COC1=C=NC=C1
Product: COC1(C#N)C=C1
Barrier: 28 ± 2 kcal/mol

Reactant: COC1=C=NC=C1
Product: CC1=NC=CC1=O
Barrier: 33 ± 2 kcal/mol


Reactant: C=C1O[C@H]2S[C@@H]12.[O-]/C=C1\OC=[S+]1
Product: O=C[C@@]12O[C@@H](C[C@]13O[C@H]1S[C@H]13)S2
Barrier: 4 ± 1 kcal/mol


Reactant: CC1=C(C)OC1.NC1(O)CC1=O
Product: C[C@H]1CO[C@]1(C)OC1=C[C@]1(N)O
Barrier: 36 ± 1 kcal/mol


Reactant: CC1(N)CCOCC1=O
Product: C[C@]12CCOC[C@@]1(O)N2
Barrier: 58 ± 1 kcal/mol

Reactant: CC1(N)CCOCC1=O
Product: C=C1CCOCC1=O.N
Barrier: 66 ± 1 kcal/mol

Reactant: CC1(N)CCOCC1=O
Product: C=C(O)C(C)(N)CC=O
Barrier: 71 ± 1 kcal/mol

Reactant: CC1(N)CCOCC1=O
Product: CC1(N)CCOC=C1O
Barrier: 73 ± 1 kcal/mol

Reactant: CC1(N)CCOCC1=O
Product: C=CC(C)(N)C(=O)CO
Barrier: 79 ± 1 kcal/mol

Reactant: CC1(N)CCOCC1=O
Product: COCCC(C)=N.[C-]#[O+]
Barrier: 86 ± 1 kcal/mol


Reactant: C=C1[C@H]2COC[Si@@]12C
Product: C=CC(=C)[Si]1(C)CO1
Barrier: 34 ± 1 kcal/mol

Reactant: C=C1[C@H]2COC[Si@@]12C
Product: C=C[Si]1(C)C=COC1
Barrier: 55 ± 1 kcal/mol

Reactant: C=C1[C@H]2COC[Si@@]12C
Product: C=C1CCOC[Si]1=C
Barrier: 65 ± 2 kcal/mol


Reactant: Cc1ccc(S(C)=O)[nH]1
Product: [CH2-][S+](O)c1ccc(C)[nH]1
Barrier: 51 ± 1 kcal/mol


Reactant: CCC(O)(F)C#CS
Product: CCC(=O)C#CS.F
Barrier: 40 ± 1 kcal/mol

Reactant: CCC(O)(F)C#CS
Product: CCC(O)=C=C=S.F
Barrier: 47 ± 1 kcal/mol

Reactant: CCC(O)(F)C#CS
Product: CCC(O)(F)C=C=S
Barrier: 47 ± 1 kcal/mol

Reactant: CCC(O)(F)C#CS
Product: CCC(O)=C=C(F)S
Barrier: 53 ± 1 kcal/mol

Reactant: CCC(O)(F)C#CS
Product: C/C=C(/O)C#CS.F
Barrier: 56 ± 1 kcal/mol

Reactant: CCC(O)(F)C#CS
Product: C#CS.CCC(=O)F
Barrier: 72 ± 1 kcal/mol

Reactant: CCC(O)(F)C#CS
Product: CC.O=C(F)C#CS
Barrier: 89 ± 1 kcal/mol